Calculated reactions, lowest barriers found (electronic energies, gas phase; products apart; ±3 kJ/mol)

Start: C=C1COCOC1(C)OC
* CO/C(C)=C(\C)COC=O, Ea = 220 kJ/mol; ΔE -55 kJ/mol
* C=C(C)C(C)(OC)OC=O, Ea = 236 kJ/mol; ΔE -62 kJ/mol
* C=C(COCOC)C(C)=O, Ea = 284 kJ/mol; ΔE -3 kJ/mol

Start: C=C(N)CNC(S)CC
* C=C(N)C[NH2+]C([S-])CC, Ea = 121 kJ/mol; ΔE 61 kJ/mol
* CCC(S)NCC(C)=N, Ea = 280 kJ/mol; ΔE -14 kJ/mol

Start: OC(Cl)CC#CC1CC1
* Cl.O=CCC#CC1CC1, Ea = 157 kJ/mol; ΔE 54 kJ/mol
* C=C=CC1CC1.O=CCl, Ea = 187 kJ/mol; ΔE 65 kJ/mol
* Cl/C=C/C#CC1CC1.O, Ea = 311 kJ/mol; ΔE 66 kJ/mol
* CC#CC1CC1.O=CCl, Ea = 381 kJ/mol; ΔE 50 kJ/mol